Calculated barriers (gas phase, no zero-point energy; relative to separate molecules; closed-shell steps only; from a machine-learned potential)

product, barrier (kcal/mol)

CCCOBr.NCCCl
Br.CCCOC(Cl)CN	55 ± 2

* * *

CCC/C(C=O)=C(/C)Cl
C=C.C=C(C=O)C(C)Cl	61 ± 1  (loss of ethylene)
C=C=C(C=O)CCC.Cl	70 ± 1  (loss of hydrogen chloride)
CCC[C@]1(C=O)C[C@@H]1Cl	73 ± 2
C[C@H]1C[C@]1(C=O)[C@H](C)Cl	76 ± 2

* * *

O=C(Cl)CC(F)(F)F.O=[N+]([O-])O
O=[N+]([O-])OC(O)(Cl)CC(F)(F)F	18 ± 1  (addition)
O=C(O)CC(F)(F)F.O=[N+]([O-])Cl	45 ± 1
ON1OOC(Cl)(CC(F)(F)F)O1	66 ± 1  ([3+2] cycloaddition)

* * *

O=C(Cl)CBr
O=C(Br)CCl	48 ± 1
Cl.O=C=CBr	51 ± 1  (loss of hydrogen chloride)
O/C(Cl)=C/Br	74 ± 1  ([1,3] hydrogen shift)
ClC1(Br)CO1	75 ± 1
C=C=O.ClBr	78 ± 2  (loss of ketene)
ClCBr.[C-]#[O+]	88 ± 1  (loss of carbon monoxide)

* * *

O=C(Cl)CBr.Oc1ccccc1
Cl.O=C(CBr)Oc1ccccc1	22 ± 1
OC1=C[C@H]2C=C[C@@H]1[C@@](Cl)(CBr)O2	44 ± 1  ([4+2] cycloaddition)
O[C@@]12C=C[C@@H](C=C1)O[C@]2(Cl)CBr	44 ± 1  ([4+2] cycloaddition)
OC1=CC=CC(O/C(Cl)=C/Br)C1	55 ± 1  (addition)
O=C1C=CC=C[C@H]1O[C@H](Cl)CBr	62 ± 1  (addition)
O=C(Cl)[C@H](Br)[C@H]1C=CCC=C1O	64 ± 1  (addition)
O[C@H]1C=CC=C[C@@H]1O/C(Cl)=C/Br	66 ± 1  (addition)

* * *

[SiH3]N1CCCS1
[SiH3]NCCC=S	71 ± 1
C=CCSN[SiH3]	78 ± 1
[CH2-][N+](=[SiH2])SCC	86 ± 1

* * *

COSCC=S(C)(=O)[O-]
C=CS(C)(=O)=O.CO[S-]	6 ± 1  (dissociation)
COS[CH-]CS(C)(=O)=O	51 ± 1  ([1,2] hydrogen shift)
CO.[CH]SC=S(C)(=O)[O-]	59 ± 1  (loss of methanol)
COSCC#S(C)([O-])O	67 ± 1  ([1,3] hydrogen shift)

* * *

CS.NCC(=O)Cl
CSC(=O)CN.Cl	17 ± 1
CSC(O)(Cl)CN	37 ± 1  (addition)

* * *

C=C(Cl)N(N)CSC
CSC/[N+]([NH-])=C(/C)Cl	44 ± 1  ([1,4] hydrogen shift)
C=C(Cl)SC.C=NN	69 ± 1
CC1(Cl)CSCN1N	73 ± 1
C=C(Cl)N(C)N.C=S	77 ± 1
C=C(Cl)N=N.CSC	104 ± 1

* * *

C=CC(CN=C=S)N=C
C=C/C=N\CC(=S)N=C	45 ± 1  ([3,3] sigmatropic shift)
C=CC(=C)N=C.N#CS	53 ± 1
C=CC1C=NC(=S)CN1	61 ± 1
C=CC(C/N=C/[S-])=[N+]=C	61 ± 2  ([1,4] hydrogen shift)
C=NC1C=NC(=S)CC1	64 ± 1
C=N[C@H]1C=NC(=S)[C@H]1C	70 ± 2
C=N[C@H]1[C@H](C)[C@H]1N=C=S	77 ± 2

* * *

CCO.COCC(=O)Cl
CCOC(=O)COC.Cl	16 ± 1
COCC(=O)CCO.Cl	56 ± 1

* * *

C=[O+][O-].CSCC(=O)Cl
CSCC1(Cl)OCOO1	-4 ± 1  ([3+2] cycloaddition)
CSCC(=O)OOCCl	2 ± 1